Computed reactions and their energies (electronic energies, gas phase; reactants and products apart; closed-shell steps only; machine-learned potential)

# C#COCC#CC
→ C=C=C(C)C=C=O: reaction energy -44.5 ± 0.3 kcal/mol
→ C#CO.C=C=C=C: reaction energy +24.0 ± 0.3 kcal/mol

# CNC.CP(C)/C=C/O
→ CN(C)C(O)CP(C)C: reaction energy -20.7 ± 0.6 kcal/mol
→ CN(C)/C=C/P(C)C.O: reaction energy -10.9 ± 0.6 kcal/mol
→ CN(C)C(CO)P(C)C: reaction energy -13.4 ± 0.6 kcal/mol
→ C/C(=C\O)P(C)C.CN: reaction energy -7.6 ± 0.6 kcal/mol

# C[C@H]1NP(NN)[C@H](N)S1
→ CC(S)NP(C=N)NN: reaction energy +15.8 ± 0.6 kcal/mol
→ C[C@@H](N)S[C@@H](N)/P=N/N: reaction energy +25.1 ± 0.6 kcal/mol

# C=CO.O/C=C\OC(F)(F)F
→ C[C@H](O)[C@H](C=O)OC(F)(F)F: reaction energy -30.2 ± 0.8 kcal/mol
→ C[C@H](O)[C@@H](C=O)OC(F)(F)F: reaction energy -31.3 ± 0.8 kcal/mol
→ O=CCC(O)COC(F)(F)F: reaction energy -32.6 ± 0.8 kcal/mol
→ O=CC(CCO)OC(F)(F)F: reaction energy -27.7 ± 0.8 kcal/mol

# BCC(C)C=S.O=C1NNN1
→ BCC(C)CSOC1=NNN1: reaction energy +15.0 ± 0.8 kcal/mol

# C/C=C(/F)N=C=O
→ C=C/C(F)=N\C=O: reaction energy +11.8 ± 0.5 kcal/mol
→ CC=C=NC(=O)F: reaction energy +15.0 ± 0.5 kcal/mol
→ CC#CN=C=O.F: reaction energy +31.7 ± 0.5 kcal/mol
→ O=C1CCC(F)=N1: reaction energy -11.2 ± 0.5 kcal/mol
→ OC1=NC(F)=CC1: reaction energy +1.1 ± 0.5 kcal/mol
→ C=CC1(F)N=C1O: reaction energy +43.9 ± 0.5 kcal/mol

# CC(=O)O.O/C=C/F
→ CC(=O)O.O=CCF: reaction energy -10.3 ± 0.6 kcal/mol
→ CC(O)(O)C(F)C=O: reaction energy -12.3 ± 0.6 kcal/mol
→ CC(=O)OC(F)CO: reaction energy -23.0 ± 0.6 kcal/mol
→ CC(=O)O/C=C/F.O: reaction energy -0.3 ± 0.6 kcal/mol
→ C[C@]1(O)O[C@H](O)[C@H]1F: reaction energy -2.2 ± 0.6 kcal/mol

# NC/C=C/O.c1cc[nH]c1
→ NC[C@H]1[C@H](O)[C@H]2C=C[C@@H]1N2: reaction energy -4.7 ± 0.7 kcal/mol
→ NC[C@H](C=O)[C@H]1CC=CN1: reaction energy -7.4 ± 0.7 kcal/mol
→ NC[C@H](C=O)[C@H]1C=CNC1: reaction energy -5.5 ± 0.7 kcal/mol
→ NCC[C@H](O)[C@H]1C=CN=C1: reaction energy -8.7 ± 0.7 kcal/mol
→ NC/C=C/OC1C=CCN1: reaction energy +8.3 ± 0.7 kcal/mol
→ NC/C=C/OC1C=CNC1: reaction energy +10.5 ± 0.7 kcal/mol
→ NC/C=C(/O)C1C=CCN1: reaction energy -0.1 ± 0.7 kcal/mol